Substituent effects on [R]CCCl, computed (electronic energies, gas phase; closed-shell steps only; lowest routes found; from a machine-learned potential)

R = methyl: CCCCl → CC(C)Cl

barrier, reaction energy (eV)
ethynyl: 3.45 ± 0.02, 0.06 ± 0.02
methoxymethyl: 3.20 ± 0.02, -0.06 ± 0.02
formyl: 3.37 ± 0.02, -0.02 ± 0.02
dimethylamino: 2.25 ± 0.02, -0.37 ± 0.02
trifluoromethoxy: 3.42 ± 0.02, -0.10 ± 0.02
propargyl: 3.27 ± 0.02, -0.08 ± 0.02
acetamido: 2.96 ± 0.02, -0.09 ± 0.02
methoxycarbonyl: 3.47 ± 0.02, 0.07 ± 0.02
trimethylsilyl: 3.01 ± 0.02, -0.02 ± 0.02
2-furyl: 3.08 ± 0.03, -0.01 ± 0.02
silyl: 3.18 ± 0.01, 0.03 ± 0.01
dihydroxyboryl: 3.04 ± 0.02, -0.08 ± 0.02
carbamoyl: 3.13 ± 0.02, -0.05 ± 0.02
fluoromethyl: 3.35 ± 0.02, -0.06 ± 0.02
hydroxy: 3.01 ± 0.01, -0.22 ± 0.01
fluoro: 3.45 ± 0.01, -0.19 ± 0.01
vinyl: 3.07 ± 0.02, -0.08 ± 0.02
difluoromethyl: 3.53 ± 0.02, 0.01 ± 0.02
isopropenyl: 2.96 ± 0.02, -0.10 ± 0.02
methoxy: 2.88 ± 0.02, -0.31 ± 0.02
methyl: 3.12 ± 0.01, -0.12 ± 0.01